Isomers by computed energy, eV (gas phase, electronic energies; best shapes found; machine-learned potential, ±0.03 eV)

isomer,energy
OC1CCC=C(Br)S1,0.00
OC1CCC=C1SBr,0.03
O=CCCCC(=S)Br,0.30
CC/C=C(/Br)SC=O,0.39
O=CCC/C=C(\S)Br,0.55
O/C=C/CCC(=S)Br,0.67
C=C/C=C(/Br)SCO,0.91
O/C=C/C/C=C(\S)Br,0.97

isomer,energy
CN1C=CC(Br)C1=N,0.00
C/N=C/CC(Br)C#N,0.33
CN/C=C\C(Br)C#N,0.43

isomer,energy
CC1=CC=NCC(C)(C)C1Br,0.00
CC1=CN=C[C@H](C)[C@@H](C)[C@@H]1Br,0.06
C[C@H]1N=CC=C[C@H](Br)C1(C)C,0.11
C[C@@H]1C=CN=CC(C)(C)[C@H]1Br,0.16
CC1(C)[C@@H]2N=CC[C@](C)(Br)[C@@H]21,0.16
CC1=C[C@H]2N[C@H]2C(C)(C)[C@H]1Br,0.26
C[C@@H]1CC=N[C@H]2C(C)(C)[C@@]12Br,0.40
C[C@@H]1CC=N[C@H]2C[C@@]2(C)[C@H]1Br,0.47

isomer,energy
C[C@@]1(N)OC[C@@H](O)C1=O,0.00
CC1(N)OCO/C1=C\O,0.48
COC(C)(N)C(=O)C=O,0.65
CO[C@@]1(C)N[C@H](O)C1=O,1.03